Computed barriers and reaction energies (gas phase, electronic energies; relative to separate molecules; products apart, ions in contact; closed-shell steps only)

reactant: C[C:1]1(OCC=O)N[S:2]1
product: C/[C:1](=[NH+]/[S-:2])OCC=O
bonds: broken C1-S2
barrier: 71 ± 2 kJ/mol
reaction energy: -22 ± 2 kJ/mol

reactant: C[C:1]1(OCC=O)N[S:2]1
product: C/[C:1](=[NH+]\[S-:2])OCC=O
bonds: broken C1-S2
barrier: 92 ± 2 kJ/mol
reaction energy: -3 ± 2 kJ/mol

reactant: O=CCO[C:2]1([CH3:1])N[S:3]1
product: O=CCO[C:2](N[SH:3])=[CH2:1]
bonds: broken C1-H4, C2-S3; formed S3-H4
barrier: 182 ± 2 kJ/mol
reaction energy: +9 ± 2 kJ/mol

reactant: O=CCO[C:2]1([CH3:1])[NH:3][S:4]1
product: O=CCO[C:2]([NH:3][CH3:1])=[S:4]
bonds: broken C1-C2, N3-S4; formed C1-N3
barrier: 254 ± 9 kJ/mol
reaction energy: -123 ± 2 kJ/mol

reactant: C[C:1]1([O:2]CC=O)S[NH:3]1
product: C[C:1]1=[N:3]S1.O=CC[OH:2]
bonds: broken C1-O2, N3-H4; formed O2-H4
barrier: 271 ± 2 kJ/mol
reaction energy: +79 ± 2 kJ/mol

reactant: CC1(O[CH2:1]C=[O:2])NS1
product: CC1(O/[CH:1]=C/[OH:2])NS1
bonds: broken C1-H3; formed O2-H3
barrier: 299 ± 2 kJ/mol
reaction energy: +56 ± 2 kJ/mol

reactant: C[C@H:1]1[C:2](=O)[CH2:3][C@H:4]1F
product: C[CH:1]=[C:2]=O.F[CH:4]=[CH2:3]
bonds: broken C1-C4, C2-C3
barrier: 217 ± 2 kJ/mol
reaction energy: +119 ± 2 kJ/mol

reactant: C[C@H:1]1C(=[O:2])C[C@H]1F
product: C[C:1]1=C([OH:2])CC1F
bonds: broken C1-H3; formed O2-H3
barrier: 326 ± 2 kJ/mol
reaction energy: +41 ± 2 kJ/mol

reactant: C[C@H]1C(=[O:1])[CH2:2][C@H]1F
product: C[C@H]1C([OH:1])=[CH:2][C@H]1F
bonds: broken C2-H3; formed O1-H3
barrier: 332 ± 2 kJ/mol
reaction energy: +49 ± 2 kJ/mol

reactant: C[C@@H:1]1[C@H](F)[CH2:3][C:2]1=O
product: C[CH2:1]C(F)[CH:3]=[C:2]=O
bonds: broken C1-C2, C3-H4; formed C1-H4
barrier: 349 ± 2 kJ/mol
reaction energy: +1 ± 2 kJ/mol

reactant: CC[CH:1]([F:2])[NH:3]NC
product: CC/[CH:1]=[N:3]\NC.[FH:2]
bonds: broken C1-F2, N3-H4; formed F2-H4
barrier: 173 ± 2 kJ/mol
reaction energy: +44 ± 2 kJ/mol

reactant: CNN[CH:2]([CH2:1]C)[F:3]
product: CNN/[CH:2]=[CH:1]/C.[FH:3]
bonds: broken C1-H4, C2-F3; formed F3-H4
barrier: 179 ± 2 kJ/mol
reaction energy: +82 ± 2 kJ/mol

reactant: CC[CH:1]([F:2])[NH:3]NC
product: CC/[CH:1]=[N:3]/NC.[FH:2]
bonds: broken C1-F2, N3-H4; formed F2-H4
barrier: 182 ± 2 kJ/mol
reaction energy: +39 ± 2 kJ/mol

reactant: CC[CH:1](F)N[NH:2]C
product: CC[C-:1](F)N[NH2+:2]C
bonds: broken C1-H3; formed N2-H3
barrier: 295 ± 2 kJ/mol
reaction energy: +294 ± 2 kJ/mol

reactant: CCC(F)[NH:1][NH:2][CH3:3]
product: CCC(F)[NH2:1].[NH:2]=[CH2:3]
bonds: broken N1-N2, C3-H4; formed N1-H4
barrier: 327 ± 2 kJ/mol
reaction energy: -21 ± 2 kJ/mol

reactant: CN[NH:3][CH:2](F)[CH2:1]C
product: CN/[N:3]=[CH:2]/F.C[CH3:1]
bonds: broken C1-C2, N3-H4; formed C1-H4
barrier: 472 ± 2 kJ/mol
reaction energy: +84 ± 2 kJ/mol

reactant: C/C=N\[N:1]=[CH:2]\C.ClC1OC([NH2:3])=[CH:4]1
product: C/C=N\[NH:1][C@H:2](C)[C@H:4]1C(=[NH:3])O[C@H]1Cl
bonds: broken N3-H5; formed N1-H5, C2-C4
barrier: 60 ± 4 kJ/mol
reaction energy: -137 ± 4 kJ/mol

reactant: CCC(=C/S[CH3:1])/N=[C:2]1\CC1=N
product: CC/C([CH-][S+]=[CH2:1])=N/[CH:2]1CC1=N
bonds: broken C1-H3; formed C2-H3
barrier: 135 ± 3 kJ/mol
reaction energy: +84 ± 3 kJ/mol

reactant: CCC(=C/[S:1][CH3:2])/N=[C:3]1\CC1=N
product: CC/C(C=[S:1])=N/[C:3]1([CH3:2])CC1=N
bonds: broken S1-C2; formed C2-C3
barrier: 229 ± 3 kJ/mol
reaction energy: -37 ± 3 kJ/mol

reactant: O[C:1]1=C=CC=C=[CH:2]1
product: O[C:1]#C/C=C\C#[CH:2]
bonds: broken C1-C2
barrier: 104 ± 9 kJ/mol
reaction energy: -17 ± 9 kJ/mol

reactant: C1=CC=[C:2]=C([OH:1])C=1
product: C1=CC=[CH:2]C(=[O:1])C=1
bonds: broken O1-H3; formed C2-H3
barrier: 172 ± 9 kJ/mol
reaction energy: -121 ± 9 kJ/mol

reactant: N[N:3]1[C@H](CO)[C@@H:2]1[CH3:1]
product: N[NH:3]C(CO)[CH:2]=[CH2:1]
bonds: broken C1-H4, C2-N3; formed N3-H4
barrier: 254 ± 2 kJ/mol
reaction energy: -26 ± 2 kJ/mol

reactant: C[C@H:1]1[C@@H:2](CO)[N:3]1N
product: C[CH2:1]/[C:2](CO)=[N:3]/N
bonds: broken C1-N3, C2-H4; formed C1-H4
barrier: 265 ± 9 kJ/mol
reaction energy: -85 ± 2 kJ/mol

reactant: C[C@@H]1N([NH2:2])[C@@H:1]1CO
product: CC1N([NH3+:2])[C-:1]1CO
bonds: broken C1-H3; formed N2-H3
barrier: 284 ± 2 kJ/mol
reaction energy: +273 ± 2 kJ/mol

reactant: CCO[C:1]([NH2:2])([CH2:3][F:4])[NH:5]C
product: CCO[C:1](=[NH:2])[CH2:3][NH:5]C.[FH:4]
bonds: broken C1-N5, N2-H6, C3-F4; formed C3-N5, F4-H6
barrier: 196 ± 3 kJ/mol
reaction energy: -5 ± 3 kJ/mol

reactant: CCO[C:1](CF)([NH2:2])[NH:3]C
product: CCO[C:1](CF)=[NH:2].C[NH2:3]
bonds: broken C1-N3, N2-H4; formed N3-H4
barrier: 222 ± 3 kJ/mol
reaction energy: +31 ± 3 kJ/mol

reactant: CC[O:1][C:2](CF)(NC)[NH2:3]
product: CC[OH:1].CN[C:2](CF)=[NH:3]
bonds: broken O1-C2, N3-H4; formed O1-H4
barrier: 235 ± 3 kJ/mol
reaction energy: +25 ± 3 kJ/mol

reactant: C[CH2:1][O:2][C:3](N)(CF)[NH:4]C
product: C[CH2:1][NH:4]C.N[C:3](CF)=[O:2]
bonds: broken C1-O2, C3-N4; formed C1-N4
barrier: 281 ± 3 kJ/mol
reaction energy: -32 ± 3 kJ/mol

reactant: CNC(N)(CF)[O:3][CH2:2][CH3:1]
product: CNC(N)(CF)[OH:3].[CH2:1]=[CH2:2]
bonds: broken C1-H4, C2-O3; formed O3-H4
barrier: 299 ± 3 kJ/mol
reaction energy: +59 ± 3 kJ/mol

reactant: CC[C:1]1([PH:2]C)CCC[O:3]1
product: CC/[C:1](CCC[OH:3])=[P:2]\C
bonds: broken C1-O3, P2-H4; formed O3-H4
barrier: 219 ± 3 kJ/mol
reaction energy: +41 ± 3 kJ/mol

reactant: CP[C:2]1([CH2:1]C)CCC[O:3]1
product: CP/[C:2](CCC[OH:3])=[CH:1]\C
bonds: broken C1-H4, C2-O3; formed O3-H4
barrier: 276 ± 3 kJ/mol
reaction energy: +38 ± 3 kJ/mol

reactant: CC[C:1]1(PC)[CH2:2]CC[O:3]1
product: CC/[C:1](PC)=[CH:2]/CC[OH:3]
bonds: broken C1-O3, C2-H4; formed O3-H4
barrier: 349 ± 3 kJ/mol
reaction energy: +43 ± 3 kJ/mol

reactant: CCC1(PC)C[CH2:1][CH2:2][O:3]1
product: CCC(C[CH:1]=[CH2:2])(PC)[OH:3]
bonds: broken C1-H4, C2-O3; formed O3-H4
barrier: 362 ± 3 kJ/mol
reaction energy: +38 ± 3 kJ/mol

reactant: CC[C:1]1([PH:2]C)OCC[CH2:3]1
product: CC/[C:1](OCC[CH3:3])=[P:2]\C
bonds: broken C1-C3, P2-H4; formed C3-H4
barrier: 380 ± 3 kJ/mol
reaction energy: +42 ± 3 kJ/mol

reactant: C[CH2:1][C:2]1([PH:3]C)CCCO1
product: C/[P:3]=[C:2]1/CCCO1.C[CH3:1]
bonds: broken C1-C2, P3-H4; formed C1-H4
barrier: 403 ± 3 kJ/mol
reaction energy: +66 ± 3 kJ/mol

reactant: C=C(C)P(#[N+][O-])C1=N[CH2:1][CH2:2]1
product: C=C(C)P(#[N+][O-])C(N=[CH2:1])=[CH2:2]
bonds: broken C1-C2
barrier: 143 ± 9 kJ/mol
reaction energy: -19 ± 9 kJ/mol

reactant: [O-][N+]#P(C(=[CH2:1])[CH3:2])[C:3]1=[N:4]CC1
product: [O-][N+]#P1C(=[CH2:2])[CH2:1][C:3]12CC[NH:4]2
bonds: broken C2-H5; formed C1-C3, N4-H5
barrier: 210 ± 9 kJ/mol
reaction energy: +20 ± 9 kJ/mol

reactant: C=C(C)P(#[N+][O-])[C:1]1=[N:2][CH2:3][CH2:4]1
product: C=C(C)P(#[N+][O-])[C:1]#[N:2].[CH2:3]=[CH2:4]
bonds: broken C1-C4, N2-C3
barrier: 210 ± 9 kJ/mol
reaction energy: -11 ± 9 kJ/mol

reactant: C[C:2](P(#[N+][O-])[C:3]1=N[CH2:4]C1)=[CH2:1]
product: C[C:2]1([CH3:1])P(#[N+][O-])[C:3]12C[CH:4]=N2
bonds: broken C4-H5; formed C1-H5, C2-C3
barrier: 230 ± 9 kJ/mol
reaction energy: -7 ± 9 kJ/mol

reactant: C=CCCC(=[O:1])[NH:2]N
product: C=CCC/C([OH:1])=[N:2]\N
bonds: broken N2-H3; formed O1-H3
barrier: 210 ± 2 kJ/mol
reaction energy: +50 ± 2 kJ/mol

reactant: C=CC[CH2:1]C(NN)=[O:2]
product: C=CC/[CH:1]=C(/NN)[OH:2]
bonds: broken C1-H3; formed O2-H3
barrier: 294 ± 2 kJ/mol
reaction energy: +103 ± 2 kJ/mol

reactant: NN[C:3](C[CH2:2]C=[CH2:1])=[O:4]
product: NN[C:3]1([OH:4])C[CH:2]=C[CH2:1]1
bonds: broken C2-H5; formed C1-C3, O4-H5
barrier: 314 ± 2 kJ/mol
reaction energy: +37 ± 2 kJ/mol

reactant: N[NH:3]C(=O)CC[CH:2]=[CH2:1]
product: N[N:3]1C(=O)CC[CH2:2][CH2:1]1
bonds: broken N3-H4; formed C1-N3, C2-H4
barrier: 331 ± 3 kJ/mol
reaction energy: -69 ± 2 kJ/mol

reactant: C=CC[CH2:1][C:2](=O)[NH:3]N
product: C=CC[CH3:1].N[N:3]=[C:2]=O
bonds: broken C1-C2, N3-H4; formed C1-H4
barrier: 367 ± 2 kJ/mol
reaction energy: +115 ± 2 kJ/mol

reactant: NN[C:3](C[CH2:2]C=[CH2:1])=[O:4]
product: NN[CH:3]1C[CH:2]=C[CH2:1][O:4]1
bonds: broken C2-H5; formed C1-O4, C3-H5
barrier: 386 ± 2 kJ/mol
reaction energy: +69 ± 2 kJ/mol

reactant: CC(=S)C1N[PH:2]1.N=[N:1]C1SN1O
product: CC(=S)C1[NH+]=[P:2]1.[NH-][NH:1]C1SN1O
bonds: broken P2-H3; formed N1-H3
barrier: 142 ± 9 kJ/mol
reaction energy: +105 ± 9 kJ/mol